Computed reactions and their energies (gas phase, no zero-point energy; relative to separate molecules; ±3 kJ/mol)

CC(C)(CCl)[NH2:3].F[C:2](Cl)=[CH2:1] → CC(C)(CCl)[NH:3][C:2](F)(Cl)[CH3:1] (addition): broken N3–H4; formed C1–H4, C2–N3; ΔE = -116 kJ/mol